Calculated reaction energies (electronic energies, gas phase; reactants and products apart; closed-shell steps only; machine-learned potential, ±0.7 kcal/mol)

**CNC/C(C)=C(/C)NN**
→ CN/C=C(/C)C(C)=N.N: energy change -25 kcal/mol
→ CNCC(C)/C(C)=[NH+]/[NH-]: energy change +8 kcal/mol


**CC(C)/N=C(\C(=N)Cl)C(C)O**
→ CC(C)/N=C(\C#N)C(C)O.Cl: energy change +3 kcal/mol
→ CC(=O)/C(NC(C)C)=C(\N)Cl: energy change -9 kcal/mol
→ C=C/C(=N/C(C)C)C(=N)Cl.O: energy change +15 kcal/mol


**C1NOCO1.C=C1SC1CBr**
→ C[C@@]1(N2COCO2)S[C@@H]1CBr: energy change -30 kcal/mol


**CCNCC=O.N=C=C(O)CS**
→ CCNCC(O)SCC(O)=C=N: energy change -17 kcal/mol


**CCSC(C)(C)C(C)=N**
→ CC(C)=C(C)N.CC=S: energy change +26 kcal/mol
→ CCSCC(C)C(C)=N: energy change +2 kcal/mol
→ C=C(N)C(C)(C)SCC: energy change +4 kcal/mol
→ C=C.CC(C)=S.CC=N: energy change +48 kcal/mol


**C=C=C(N)C(=C=O)C(C)C**
→ C=C1C(=O)C(C(C)C)=C1N: energy change -25 kcal/mol
→ C=CC(=N)C(=C=O)C(C)C: energy change -19 kcal/mol
→ C=C1C(=N)C1(C=O)C(C)C: energy change +12 kcal/mol
→ C#CC1(N)C(O)=C1C(C)C: energy change +41 kcal/mol
→ C=C=C1NC(O)=C1C(C)C: energy change +20 kcal/mol


**C=C(C)[C@@H](C)[C@@H](C)SC**
→ C=CSC.CC=C(C)C: energy change +21 kcal/mol
→ C[C@H]1SCC(C)(C)[C@H]1C: energy change -20 kcal/mol
→ CS[C@@H]1CC[C@@H](C)[C@H]1C: energy change -15 kcal/mol


**C/C=C1/C(=O)COC1(C)N**
→ C/C=C(\C(C)=N)C(=O)CO: energy change +9 kcal/mol
→ C.C=CC1=C(N)OCC1=O: energy change +6 kcal/mol
→ C/C=C1/[C@@]2(O)CO[C@]1(C)N2: energy change +34 kcal/mol